Calculated start, saddle point and product (gas phase, no zero-point energy; machine-learned potential, ±3 kJ/mol)

CS[C@@H](C)[C@@](N)(C=N)O[SiH3] → CSC(C)C(=N)C=N.O[SiH3]

Start (Å)
C -1.690 0.857 -2.810
S -1.279 1.222 -1.094
C 0.173 0.130 -0.929
C 1.448 0.875 -1.291
C 0.155 -0.455 0.492
N -0.987 -1.278 0.658
C 1.406 -1.252 0.811
N 1.330 -2.434 1.266
O 0.241 0.687 1.381
Si -0.515 0.754 2.838
H -2.512 1.512 -3.087
H -2.002 -0.179 -2.923
H -0.844 1.064 -3.463
H 0.007 -0.708 -1.607
H 2.300 0.200 -1.373
H 1.665 1.638 -0.545
H 1.323 1.369 -2.254
H -1.855 -0.770 0.615
H -0.914 -1.920 1.432
H 2.338 -0.702 0.698
H 2.254 -2.793 1.487
H -0.037 2.001 3.452
H -1.984 0.794 2.706
H -0.159 -0.400 3.689

Saddle point (Å), 183 kJ/mol above the start
C -1.604 1.028 -3.287
S -1.387 1.175 -1.504
C 0.043 0.068 -1.275
C 1.375 0.808 -1.322
C -0.136 -0.742 -0.021
N -1.300 -1.113 0.360
C 1.029 -1.271 0.735
N 1.042 -2.527 0.951
O -0.281 0.022 2.289
Si 0.080 0.564 3.743
H -2.415 1.704 -3.547
H -1.882 0.014 -3.564
H -0.707 1.336 -3.819
H 0.006 -0.658 -2.094
H 2.210 0.108 -1.296
H 1.460 1.499 -0.487
H 1.439 1.375 -2.248
H -2.112 -0.723 -0.103
H -1.341 -1.389 1.344
H 1.815 -0.566 0.974
H 1.888 -2.785 1.454
H 0.706 1.919 3.746
H -1.110 0.672 4.638
H 1.046 -0.307 4.484

Product (Å), 3 kJ/mol from the start
C -1.596 0.900 -3.644
S -1.744 0.649 -1.868
C -0.156 -0.161 -1.527
C 1.057 0.663 -1.957
C -0.072 -0.437 -0.046
N -0.618 0.253 0.882
C 0.760 -1.586 0.393
N 1.339 -2.320 -0.473
O 0.046 -0.558 3.492
Si 0.093 0.393 4.814
H -2.576 1.226 -3.986
H -1.344 -0.034 -4.142
H -0.864 1.666 -3.885
H -0.136 -1.120 -2.044
H 1.970 0.133 -1.688
H 1.048 1.638 -1.472
H 1.062 0.808 -3.035
H -1.169 1.023 0.504
H -0.282 -0.181 2.653
H 0.822 -1.724 1.471
H 1.868 -3.059 -0.014
H 0.892 1.618 4.587
H -1.255 0.819 5.248
H 0.717 -0.397 5.888

Bond lengths, start to saddle to product (Å; atoms in order): C5–O9 1.45, 2.44, 3.54; N6–H19 1.01, 1.02, 1.85; O9–H19 2.85, 2.00, 0.98


CC(=O)NC(=S)CCO → C/C(O)=[NH+]/C([S-])=C/CO ([1,5] hydrogen shift)

Start (Å)
C 0.048 -0.959 0.347
C -1.244 -0.234 0.116
S 0.153 -2.519 0.832
N 1.219 -0.258 0.140
C 1.420 1.055 -0.279
C 2.880 1.411 -0.391
O 0.524 1.824 -0.533
C -2.487 -1.081 0.325
O -3.657 -0.298 0.139
H -1.279 0.640 0.768
H -1.229 0.177 -0.897
H 2.045 -0.810 0.320
H 3.356 0.801 -1.158
H 2.963 2.458 -0.657
H 3.395 1.228 0.552
H -2.531 -1.452 1.344
H -2.479 -1.946 -0.339
H -3.693 -0.017 -0.776

Saddle point (Å), 151 kJ/mol above the start
C -0.005 -1.025 0.563
C -1.179 -0.273 0.497
S 0.249 -2.662 0.475
N 1.197 -0.211 0.541
C 1.342 0.769 -0.338
C 2.697 1.302 -0.641
O 0.340 1.233 -0.967
C -2.501 -0.970 0.383
O -3.547 -0.068 0.038
H -1.190 0.657 1.066
H -0.530 0.593 -0.600
H 2.030 -0.678 0.868
H 3.080 0.783 -1.520
H 2.630 2.361 -0.867
H 3.378 1.136 0.190
H -2.797 -1.404 1.339
H -2.425 -1.793 -0.330
H -3.365 0.267 -0.842

Product (Å), 125 kJ/mol from the start
C -0.092 -0.973 0.205
C -1.165 -0.386 0.797
S 0.062 -2.436 -0.631
N 1.145 -0.188 0.207
C 1.246 0.990 -0.329
C 2.552 1.644 -0.577
O 0.192 1.650 -0.711
C -2.506 -1.059 0.740
O -2.966 -1.241 -0.590
H -1.032 0.505 1.401
H -0.604 1.087 -0.525
H 1.990 -0.728 0.339
H 2.706 1.709 -1.654
H 2.530 2.654 -0.176
H 3.365 1.083 -0.127
H -3.253 -0.450 1.243
H -2.447 -2.024 1.255
H -2.315 -1.818 -1.012

Changing bonds at start, saddle and product (Å; atoms numbered as listed): C2–H11 1.09, 1.54, 2.06; O7–H11 2.43, 1.14, 0.99